Computed reactions and barriers (gas phase, electronic energies; reactants and products apart; ±0.03 eV)

CC1CCN[CH2:1][N:2]1[C:3](=O)[Cl:4]>>CC(CCN[CH2:1][Cl:4])[N:2]=[C:3]=O
broken C1-N2, C3-Cl4; formed C1-Cl4
activation energy 2.12 eV; ΔE 0.32 eV

ClC([N:3]1CNCC[CH:2]1[CH3:1])=[O:4]>>Cl/C(=[N:3]\CNCC[CH:2]=[CH2:1])[OH:4]
broken C1-H5, C2-N3; formed O4-H5
activation energy 2.58 eV; ΔE 1.46 eV

ClC([N:3]1CNCC[CH:2]1[CH3:1])=[O:4]>>Cl/C(=[N:3]/CNCC[CH:2]=[CH2:1])[OH:4]
broken C1-H5, C2-N3; formed O4-H5
activation energy 3.01 eV; ΔE 1.43 eV

C[CH:1]1[CH2:2]CNC[N:3]1C(Cl)=[O:4]>>C/[CH:1]=[CH:2]/CNC/[N:3]=C(\Cl)[OH:4]
broken C1-N3, C2-H5; formed O4-H5
activation energy 3.64 eV; ΔE 1.46 eV

CC1CC[NH:1]CN1[C:2](Cl)=[O:3]>>C[C@@H]1CC[N:1]2CN1[C@@:2]2(Cl)[OH:3]
broken N1-H4; formed N1-C2, O3-H4
activation energy 4.04 eV; ΔE 1.92 eV

CC1C[CH2:1]NCN1[C:2](Cl)=[O:3]>>C[C@@H]1C[C@@H:1]2NCN1[C@:2]2(Cl)[OH:3]
broken C1-H4; formed C1-C2, O3-H4
activation energy 4.16 eV; ΔE 0.89 eV

C=[N:1]C(=S)[NH:2]C(C)C>>C=[NH+:1]/C([S-])=[N:2]/C(C)C
broken N2-H3; formed N1-H3
activation energy 1.75 eV; ΔE 0.95 eV

C=NC(=[S:1])[NH:2]C(C)C>>C=N/C([SH:1])=[N:2]\C(C)C
broken N2-H3; formed S1-H3
activation energy 1.76 eV; ΔE 0.70 eV

C[CH:2](C)NC(=S)N=[CH2:1]>>C[C:2](C)=[NH+]/C([S-])=N\[CH3:1]
broken C2-H3; formed C1-H3
activation energy 2.09 eV; ΔE 1.17 eV

C=NC(=[S:1])[NH:2][CH:3](C)[CH3:4]>>C=NC([SH:1])=[NH:2].C[CH:3]=[CH2:4]
broken N2-C3, C4-H5; formed S1-H5
activation energy 2.57 eV; ΔE 1.58 eV

CC(C)[NH:4]C([N:2]=[CH2:1])=[S:3]>>CC(C)/[N:4]=C1/[N:2]([CH3:1])[S:3]1
broken N4-H5; formed C1-H5, N2-S3
activation energy 3.41 eV; ΔE 1.47 eV

C=NC(=S)[NH:1][CH:2](C)[CH3:3]>>C=NC(=S)[NH2:1].C[CH:2]=[CH2:3]
broken N1-C2, C3-H4; formed N1-H4
activation energy 3.55 eV; ΔE 1.03 eV

ClCC1CC[CH:1]=[CH:2]1.[BrH:3]>>ClC[C@H]1CC[CH2:1][C@H:2]1[Br:3]
broken Br3-H4; formed C1-H4, C2-Br3
activation energy 1.26 eV; ΔE -0.90 eV

ClCC1CC[CH:1]=[CH:2]1.[BrH:3]>>ClC[C@H]1CC[C@@H:1]([Br:3])[CH2:2]1
broken Br3-H4; formed C1-Br3, C2-H4
activation energy 1.45 eV; ΔE -0.90 eV

ClCC1CC[CH:1]=[CH:2]1.[BrH:3]>>ClC[C@H]1CC[C@H:1]([Br:3])[CH2:2]1
broken Br3-H4; formed C1-Br3, C2-H4
activation energy 1.49 eV; ΔE -0.92 eV

ClCC1CC[CH:1]=[CH:2]1.[BrH:3]>>ClC[C@H]1CC[CH2:1][C@@H:2]1[Br:3]
broken Br3-H4; formed C1-H4, C2-Br3
activation energy 1.56 eV; ΔE -0.86 eV

C[NH:3]C.NCC1CC[CH:1]=[CH:2]1>>C[N:3](C)[C@H:1]1CC[C@H](CN)[CH2:2]1
broken N3-H4; formed C1-N3, C2-H4
activation energy 2.17 eV; ΔE -0.83 eV

CC1CS[C:3]1=[S:4].CC[C:1]#C[NH2:2]>>CC[C:1](=C=[NH:2])[S:4][C@H:3]1SC[C@H]1C
broken N2-H5; formed C1-S4, H5-C3
activation energy 0.94 eV; ΔE -0.93 eV

CC1CS[C:3]1=[S:4].CC[C:1]#C[NH2:2]>>CC[C:1](=C=[NH:2])[C@:3]1([SH:4])SC[C@H]1C
broken N2-H5; formed C1-C3, H5-S4
activation energy 0.94 eV; ΔE -0.98 eV

CC1CS[C:2]1=[S:3].CCC#C[NH2:1]>>CCC#C[NH:1][C@:2]1([SH:3])SC[C@H]1C
broken N1-H4; formed N1-C2, H4-S3
activation energy 1.30 eV; ΔE -0.30 eV

C[C@@H]1O[C@H:1]2C1=C(F)[C@@H:2]2F>>CC1O[CH:1]=C1/C(F)=[CH:2]/F
broken C1-C2
activation energy 0.76 eV; ΔE -1.22 eV

C[C@H]1C2=C(F)[C@H:3](F)[C@H:2]2[O:1]1>>CC(C1=[CH:2][C:3](F)=C1F)[OH:1]
broken O1-C2, C3-H4; formed O1-H4
activation energy 2.66 eV; ΔE 0.20 eV